Computed barriers and reaction energies (electronic energies, gas phase; reactants and products apart; ±0.7 kcal/mol)

C[C:3](=O)[O:2]C(CC#N)=[O:1].[FH:4]>>C[C:3](=O)[F:4].N#CCC([OH:1])=[O:2]
broken O2-C3, F4-H5; formed O1-H5, C3-F4
barrier 14.8 kcal/mol; energy change -5.0 kcal/mol

CC(=O)O[C:1](CC#N)=[O:2].[FH:3]>>CC(=O)O[C:1](CC#N)([OH:2])[F:3]
broken F3-H4; formed C1-F3, O2-H4
barrier 35.1 kcal/mol; energy change -10.5 kcal/mol

C[C:1](OC(=O)CC#N)=[O:2].[FH:3]>>C[C:1](OC(=O)CC#N)([OH:2])[F:3]
broken F3-H4; formed C1-F3, O2-H4
barrier 38.2 kcal/mol; energy change -8.7 kcal/mol

CC(=O)OC(=O)C[C:1]#[N:2].[FH:3]>>CC(=O)OC(=O)C[C:1](=[NH:2])[F:3]
broken F3-H4; formed C1-F3, N2-H4
barrier 49.1 kcal/mol; energy change -3.9 kcal/mol